[1,6] hydrogen shift, calculated barrier and reaction energy (gas phase, electronic energies; closed-shell steps only; from a machine-learned potential)

barrier, reaction energy in kJ/mol
CCN=C=C(C)C(C)=O>>C/C=N\[C]/C(C)=C(/C)O  216 ± 3  110 ± 3
N/C(=C1/N=C=CO1)C(F)F>>N=C(C1=N[C]CO1)C(F)F  268 ± 9  -9 ± 9
C=C=N/C(=N\C)C(C)N>>C=N/C(=N\[C]C)C(C)N  266 ± 3  94 ± 3
C/C=N/C(C)=C=O>>C=C/N=C(/C)[C]O  315 ± 2  230 ± 2